Calculated reaction path (gas phase, electronic energies; from a machine-learned potential, ±0.7 kcal/mol)

O=C=C1CCCN1C(O)F → F.O=C=C1CCCN1C=O (loss of hydrogen fluoride)

Start (Å)
O 2.30 1.75 -1.68
C 1.67 1.10 -0.94
C 1.06 0.28 -0.10
C 1.26 0.27 1.40
C -0.14 -0.14 1.92
C -1.05 -0.12 0.69
N -0.12 -0.47 -0.39
C -0.58 -0.47 -1.71
O -1.69 -1.27 -1.79
F -0.94 0.82 -2.15
H 1.57 1.25 1.77
H 2.01 -0.45 1.70
H -0.50 0.52 2.70
H -0.10 -1.15 2.32
H -1.86 -0.85 0.73
H -1.48 0.87 0.53
H 0.23 -0.76 -2.39
H -2.03 -1.22 -2.68

Saddle point (Å), 21.5 kcal/mol above the start
O 2.42 1.87 -1.40
C 1.77 1.15 -0.77
C 1.12 0.26 -0.04
C 1.26 0.02 1.43
C -0.22 0.08 1.87
C -1.00 -0.54 0.71
N -0.11 -0.34 -0.46
C -0.47 -0.54 -1.69
O -1.62 -1.13 -1.93
F -1.39 1.04 -2.54
H 1.88 0.77 1.92
H 1.68 -0.96 1.62
H -0.51 1.12 2.00
H -0.40 -0.45 2.80
H -1.17 -1.60 0.83
H -1.95 -0.05 0.51
H 0.28 -0.41 -2.46
H -1.97 -0.31 -2.46

Product (Å), -14.7 kcal/mol from the start
O 2.69 1.79 -1.23
C 1.94 1.15 -0.60
C 1.14 0.36 0.09
C 1.37 -0.15 1.49
C -0.03 0.03 2.08
C -0.98 -0.29 0.93
N -0.20 0.05 -0.27
C -0.67 -0.13 -1.51
O -1.83 -0.48 -1.73
F -2.05 -0.48 -4.30
H 2.14 0.41 2.02
H 1.65 -1.20 1.47
H -0.17 1.07 2.39
H -0.21 -0.61 2.94
H -1.24 -1.35 0.88
H -1.91 0.28 0.95
H 0.05 0.05 -2.31
H -2.08 -0.51 -3.35

Changing bonds at start, saddle and product (Å; atoms numbered as listed): C8-F10 1.41, 2.01, 3.13; O9-H18 0.96, 1.04, 1.64; F10-H18 2.37, 1.47, 0.94